Loss of acetone, calculated barrier (gas phase, electronic energies; closed-shell steps only; from a machine-learned potential, ±0.7 kcal/mol)

barrier in kcal/mol
CN(C(O)=C=N)C(C)(C)O | CC(C)=O.CNC(O)=C=N | 43.0
CN(C(O)=C=N)C(C)(C)O | C/N=C(\O)C=N.CC(C)=O | 27.6
C=C(N(C)/N=C/C)C(C)(C)O | C=CN(C)/N=C/C.CC(C)=O | 87.1
CC/C(C)=C(\O)CC(C)=O | CC(C)=O.CCC(C)=C=O | 96.6